Calculated reactions, lowest barriers found (electronic energies, gas phase; products apart; closed-shell steps only; machine-learned potential)

Reactions of CC(=O)CC(=O)C(=O)Cc1cccs1
1. CC1=CC(=O)C(O)(Cc2cccs2)O1; activation energy 176 ± 4 kJ/mol, reaction energy -23 ± 4 kJ/mol
2. CC(=O)CC(=O)C1=C[C@H]2SC=C[C@H]2O1; activation energy 271 ± 4 kJ/mol, reaction energy 71 ± 4 kJ/mol
3. C=C(O)CC(=O)C(=O)Cc1cccs1; activation energy 303 ± 4 kJ/mol, reaction energy 48 ± 4 kJ/mol  ([1,3] hydrogen shift)
4. CC(=O)CC(=O)/C(O)=C/c1cccs1; activation energy 313 ± 4 kJ/mol, reaction energy -13 ± 4 kJ/mol  ([1,3] hydrogen shift)
5. C=C=CC(=S)CC(=O)C(=O)CC(C)=O; activation energy 453 ± 4 kJ/mol, reaction energy 184 ± 4 kJ/mol
Reactions of CC#CCC(=O)C(=O)CC1CO1
1. CC#C/C=C1/O[C@]1(O)C[C@H]1CO1; activation energy 215 ± 2 kJ/mol, reaction energy 127 ± 2 kJ/mol
2. Cc1ccc(C(=O)CC2CO2)o1; activation energy 240 ± 2 kJ/mol, reaction energy -151 ± 2 kJ/mol
3. CC#CCC(=O)C(=O)CCC=O; activation energy 257 ± 9 kJ/mol, reaction energy -102 ± 2 kJ/mol
4. CC#CCC(=O)C(=O)CC(C)=O; activation energy 259 ± 9 kJ/mol, reaction energy -120 ± 2 kJ/mol
5. CC1=C=C[C@H](C(=O)C[C@@H]2CO2)O1; activation energy 273 ± 2 kJ/mol, reaction energy 146 ± 2 kJ/mol
Reactions of C#CCCC(=O)C(=O)CB(O)O
1. C=C=COC(=C)C(=O)CB(O)O; activation energy 213 ± 4 kJ/mol, reaction energy 85 ± 4 kJ/mol  ([3,3] sigmatropic shift)
2. O=C1CC=C=CC1(O)CB(O)O; activation energy 260 ± 4 kJ/mol, reaction energy 87 ± 4 kJ/mol
3. C#CC=C.O=CC(=O)CB(O)O; activation energy 297 ± 4 kJ/mol, reaction energy 135 ± 4 kJ/mol
4. O=C(CB(O)O)C1CC=C=CO1; activation energy 300 ± 4 kJ/mol, reaction energy 110 ± 4 kJ/mol
Reactions of O=C(CS)C(=O)CBr
1. O=C1CSC1(O)CBr; activation energy 148 ± 2 kJ/mol, reaction energy 8 ± 2 kJ/mol
2. O=C(CBr)C1(O)CS1; activation energy 179 ± 2 kJ/mol, reaction energy 20 ± 2 kJ/mol
3. OC1(CBr)O/C1=C/S; activation energy 236 ± 2 kJ/mol, reaction energy 140 ± 2 kJ/mol
4. CBr.O=C1CSC1=O; activation energy 300 ± 3 kJ/mol, reaction energy 38 ± 2 kJ/mol  (loss of bromomethane)
5. O=C(CBr)/C(O)=C/S; activation energy 306 ± 2 kJ/mol, reaction energy -3 ± 2 kJ/mol  ([1,3] hydrogen shift)
6. O=C(CS)/C(O)=C/Br; activation energy 320 ± 2 kJ/mol, reaction energy 11 ± 2 kJ/mol  ([1,3] hydrogen shift)
7. C=S.O=CC(=O)CBr; activation energy 489 ± 2 kJ/mol, reaction energy 140 ± 2 kJ/mol
Reactions of CC(=O)C(=O)Cc1ccc(C(F)(F)F)cc1
1. C=C1C=CC(C(F)(F)F)=CC1OC(C)=C=O; activation energy 302 ± 5 kJ/mol, reaction energy 271 ± 5 kJ/mol  ([3,3] sigmatropic shift)
2. C=C(O)C(=O)Cc1ccc(C(F)(F)F)cc1; activation energy 303 ± 5 kJ/mol, reaction energy 20 ± 5 kJ/mol  ([1,3] hydrogen shift)
3. C[C@]12O[C@@H]3C=C(C(F)(F)F)[C@H]1C=C3CC2=O; activation energy 343 ± 5 kJ/mol, reaction energy 304 ± 5 kJ/mol
4. CC(=O)C(=O)/C=C1/C=CC(C(F)(F)F)=CC1; activation energy 375 ± 5 kJ/mol, reaction energy 103 ± 5 kJ/mol  (hydrogen shift)
Reactions of CC(=O)CC(=O)C(C)=O
1. CC1=CC(=O)C(C)(O)O1; activation energy 174 ± 2 kJ/mol, reaction energy -12 ± 2 kJ/mol
2. C=C1CC(=O)C(C)(O)O1; activation energy 198 ± 2 kJ/mol, reaction energy 40 ± 2 kJ/mol
3. C=C1OC(C)(O)CC1=O; activation energy 203 ± 2 kJ/mol, reaction energy 14 ± 2 kJ/mol
4. CC(=O)C(=O)/C=C(\C)O; activation energy 241 ± 2 kJ/mol, reaction energy 20 ± 2 kJ/mol  ([1,3] hydrogen shift)
5. C=C(O)C(C)=O.C=C=O; activation energy 243 ± 2 kJ/mol, reaction energy 129 ± 2 kJ/mol  (loss of ketene)
6. CC(=O)C(=O)/C=C(/C)O; activation energy 245 ± 2 kJ/mol, reaction energy -18 ± 2 kJ/mol  ([1,3] hydrogen shift)
7. C=C1CC(O)(C(C)=O)O1; activation energy 262 ± 2 kJ/mol, reaction energy 93 ± 2 kJ/mol
8. CC(=O)/C=C(\O)C(C)=O; activation energy 273 ± 2 kJ/mol, reaction energy -18 ± 2 kJ/mol  ([1,3] hydrogen shift)
9. CC(=O)/C=C(/O)C(C)=O; activation energy 274 ± 2 kJ/mol, reaction energy 21 ± 2 kJ/mol  ([1,3] hydrogen shift)
10. C=C(O)CC(=O)C(C)=O; activation energy 299 ± 2 kJ/mol, reaction energy 46 ± 2 kJ/mol  ([1,3] hydrogen shift)
11. C=C(O)C(=O)CC(C)=O; activation energy 307 ± 2 kJ/mol, reaction energy 32 ± 2 kJ/mol  ([1,3] hydrogen shift)
Reactions of CSCC(=O)C(=O)Cc1ccncc1
1. C=C(O)C(=O)Cc1ccncc1.C=S; activation energy 205 ± 4 kJ/mol, reaction energy 128 ± 4 kJ/mol
Reactions of CC(C)(C)CC(=O)C(=O)Cc1cccs1
1. CC(C)(C)CC1(O)O/C1=C/c1cccs1; activation energy 226 ± 4 kJ/mol, reaction energy 139 ± 4 kJ/mol
2. CC(C)(C)CC(=O)C(C=O)c1cccs1; activation energy 257 ± 5 kJ/mol, reaction energy 21 ± 4 kJ/mol